Calculated relative energies of isomers, kcal/mol (gas phase, no zero-point energy; best shapes found; ±0.8 kcal/mol)

| isomer | energy |
|---|---|
| CN(O)/C(CC/N=[NH+]/[O-])=N\N | 0.0 |
| CN(O)/C(CCN1NO1)=N\N | 43.2 |
| CN(O)/C(=C/CN1NO1)NN | 51.9 |